Lowest calculated barriers found (gas phase, electronic energies; reactants and products apart; machine-learned potential)

product, barrier, reaction energy (kcal/mol)

From C=CN(C)C.N#COc1ccccc1
CN(C)[C@@H]1C[C@]2(OC#N)C=C[C@H]1C=C2	34.6 ± 1.0	4.7 ± 1.0  ([4+2] cycloaddition)
CN(C)[C@@H]1C[C@H]2C=C[C@]1(OC#N)C=C2	36.1 ± 1.0	6.4 ± 1.0  ([4+2] cycloaddition)

* * *

From O=C1C(CCl)=NN1F
O=C=C(CCl)/N=N/F	10.6 ± 0.6	-13.9 ± 0.6  (ring opening)
N#CCCl.O=C=NF	24.4 ± 0.6	-12.4 ± 0.6  (retro-[2+2] cycloaddition)
O=C1N=NC1(F)CCl	38.1 ± 0.6	-39.3 ± 0.6  ([1,3] shift of a group)
O=C1/C(=C\Cl)NN1F	73.1 ± 0.6	2.6 ± 0.6  ([1,3] hydrogen shift)

* * *

From C=CCC#N.C=CN(C)C
CC(C/C=C\C#N)N(C)C	23.7 ± 0.8	-22.6 ± 0.7  (addition)
C=CC=C=NC(C)N(C)C	24.2 ± 0.8	2.5 ± 0.7  (addition)
CC(C/C=C/C#N)N(C)C	28.5 ± 0.7	-21.8 ± 0.7  (addition)
CN(C)CCC/C=C/C#N	35.3 ± 0.7	-21.7 ± 0.7  (addition)
CN(C)CCC/C=C\C#N	36.4 ± 0.8	-22.2 ± 0.7  (addition)
C=CC=C=NCCN(C)C	50.0 ± 0.7	7.5 ± 0.7  (addition)
CC(/C=C/CC#N)N(C)C	65.8 ± 0.7	-20.6 ± 0.7  (addition)
CCC(CC#N)C/C=N/C	74.5 ± 2.1	-36.2 ± 0.7
C/N=C/CCC(C)CC#N	74.6 ± 2.1	-35.4 ± 0.7